Computed reactions, easiest found (electronic energies, gas phase; products apart; ±3 kJ/mol)

CCC/C(S)=C(\O)CC

| product | reaction energy (kJ/mol) | barrier (kJ/mol) | kind |
|---|---|---|---|
| CCC[C@H]1S[C@]1(O)CC | -10 | 184 |  |
| CCCC(S)C(=O)CC | -45 | 244 | [1,3] hydrogen shift |
| C=C.C=C(S)C(O)CC | 127 | 270 | loss of ethylene |
| C.C=C(O)C(=S)CCC | 45 | 284 | loss of methane |
| CC=C=C(S)CCC.O | 117 | 362 | loss of water |
| CCC=C=C(O)CC.S | 143 | 364 | loss of hydrogen sulfide |
| CC.CCCC(S)=C=O | 74 | 371 | loss of ethane |